Calculated start, saddle point and product (gas phase, electronic energies; from a machine-learned potential, ±2 kJ/mol)

C/C=C/CN(N)CO → C/C=C/CNN.C=O (loss of formaldehyde)

20
reactant, positions in Å
C -0.09 1.91 2.85
C 0.51 1.11 1.74
C 0.03 1.06 0.50
C 0.65 0.24 -0.59
N -0.15 -0.95 -0.90
N -1.45 -0.49 -1.40
C 0.46 -1.68 -1.98
O -0.20 -2.90 -2.20
H 0.64 2.59 3.29
H -0.44 1.25 3.66
H -0.94 2.49 2.50
H 1.39 0.52 1.98
H -0.85 1.64 0.24
H 1.63 -0.11 -0.27
H 0.76 0.86 -1.49
H -2.01 -0.32 -0.57
H -1.86 -1.31 -1.82
H 1.51 -1.82 -1.72
H 0.39 -1.13 -2.93
H -0.18 -3.37 -1.36

20
transition state, 166 kJ/mol above the reactant
C -0.18 1.27 3.10
C 0.44 0.66 1.89
C 0.03 0.89 0.64
C 0.69 0.29 -0.56
N -0.16 -0.70 -1.24
N -1.38 -0.08 -1.69
C 0.51 -1.53 -2.34
O 0.24 -2.75 -1.80
H 0.55 1.89 3.63
H -0.50 0.50 3.80
H -1.04 1.89 2.84
H 1.28 -0.00 2.04
H -0.80 1.57 0.46
H 1.60 -0.24 -0.27
H 0.95 1.06 -1.29
H -1.96 0.03 -0.87
H -1.84 -0.79 -2.26
H 1.57 -1.25 -2.38
H 0.03 -1.29 -3.30
H -0.23 -1.85 -0.87

20
product, 56 kJ/mol relative to the reactant
C -0.35 1.84 3.08
C 0.38 1.20 1.94
C -0.13 1.02 0.72
C 0.61 0.35 -0.40
N 0.04 -0.92 -0.84
N -1.28 -0.72 -1.34
C 0.76 -2.17 -3.07
O -0.26 -2.78 -3.32
H 0.20 2.71 3.44
H -0.44 1.15 3.92
H -1.34 2.16 2.78
H 1.39 0.87 2.13
H -1.15 1.35 0.51
H 1.64 0.16 -0.10
H 0.63 1.00 -1.28
H -1.97 -0.82 -0.61
H -1.46 -1.45 -2.03
H 1.60 -2.64 -2.53
H 0.91 -1.14 -3.42
H 0.03 -1.56 -0.05

Bond lengths, start to saddle to product (Å; atoms in order): N5-C7 1.44, 1.54, 2.66; O8-H20 0.96, 1.38, 3.50; N5-H20 2.46, 1.21, 1.01